Isomers by computed energy, kcal/mol (electronic energies, gas phase; best shapes found; ±0.6 kcal/mol)

CCC(C)(Cl)CPC  0.0
CCC(C)(Cl)CCP  3.4
CC(C)(CCl)CCP  6.8